Calculated reaction energies (gas phase, no zero-point energy; reactants and products apart; ±0.6 kcal/mol)

{
  "reactant": "C1=C2CP2CC1.C=N/C=C/S",
  "reactions_kcal_mol": [
    {
      "product": "C=N[C@@H](C=S)[C@@H]1CCP2C[C@@H]12",
      "reaction_energy": -54.3,
      "type": "addition"
    },
    {
      "product": "SC=C=NCC12CCCP1C2",
      "reaction_energy": -53.4,
      "type": "addition"
    }
  ]
}
{
  "reactant": "CCC1=CC(NC)NS1",
  "reactions_kcal_mol": [
    {
      "product": "CC[C-](/C=C\\NC)[S+]=N",
      "reaction_energy": 19.6,
      "type": "ring opening"
    },
    {
      "product": "CCc1ccns1.CN",
      "reaction_energy": -8.4,
      "type": "loss of methylamine"
    },
    {
      "product": "C=N.CCC1C=CNS1",
      "reaction_energy": 23.0
    },
    {
      "product": "CCC1=S=NC(NC)C1",
      "reaction_energy": 20.6,
      "type": "[1,4] hydrogen shift"
    },
    {
      "product": "CCC(=S)/C=C(\\N)NC",
      "reaction_energy": -19.1
    },
    {
      "product": "CCC(=S)CC(=N)NC",
      "reaction_energy": -11.0
    },
    {
      "product": "C=C(CC)S/N=C/NC",
      "reaction_energy": 4.9
    }
  ]
}
{
  "reactant": "OC1=NCSC1",
  "reactions_kcal_mol": [
    {
      "product": "O=C1CSCN1",
      "reaction_energy": -7.8,
      "type": "[1,3] hydrogen shift"
    },
    {
      "product": "C=NC1(O)CS1",
      "reaction_energy": 31.0,
      "type": "[1,3] shift of a group"
    },
    {
      "product": "C=N/C(O)=C\\S",
      "reaction_energy": 28.6
    },
    {
      "product": "C=NC(O)C=S",
      "reaction_energy": 31.6
    },
    {
      "product": "CSCN=C=O",
      "reaction_energy": 3.1
    },
    {
      "product": "C=NC(=O)CS",
      "reaction_energy": 17.2
    }
  ]
}
{
  "reactant": "CB/C=C1\\C(=O)C1(C)O",
  "reactions_kcal_mol": [
    {
      "product": "C/[BH-]=C/C(=C=O)C(C)=[OH+]",
      "reaction_energy": -18.8,
      "type": "ring opening"
    },
    {
      "product": "C/B=C/C1=C(O)C1(C)O",
      "reaction_energy": 18.0,
      "type": "[1,5] hydrogen shift"
    }
  ]
}
{
  "reactant": "C=CC1=CN1F.O=C=C1CC1",
  "reactions_kcal_mol": [
    {
      "product": "C=CC1=NC1OC(F)=C1CC1",
      "reaction_energy": -68.4
    }
  ]
}
{
  "reactant": "CCC(Br)(CCl)OC",
  "reactions_kcal_mol": [
    {
      "product": "Br.CC/C(=C\\Cl)OC",
      "reaction_energy": 22.3,
      "type": "loss of hydrogen bromide"
    },
    {
      "product": "Br.CC/C(=C/Cl)OC",
      "reaction_energy": 25.6,
      "type": "loss of hydrogen bromide"
    },
    {
      "product": "COC(C)(CCl)CBr",
      "reaction_energy": 4.2
    },
    {
      "product": "CBr.CCC(=O)CCl",
      "reaction_energy": 5.7,
      "type": "loss of bromomethane"
    },
    {
      "product": "C/C=C(/Br)CCl.CO",
      "reaction_energy": 24.0,
      "type": "loss of methanol"
    },
    {
      "product": "CC/C(Br)=C/Cl.CO",
      "reaction_energy": 23.5,
      "type": "loss of methanol"
    },
    {
      "product": "C.C=C.O=C(Br)CCl",
      "reaction_energy": 26.5
    }
  ]
}
{
  "reactant": "C[C@]12C[C@]1(N)C2",
  "reactions_kcal_mol": [
    {
      "product": "C=C(C)C[C]N",
      "reaction_energy": 5.1
    },
    {
      "product": "C=C(C)C(=C)N",
      "reaction_energy": -32.1
    },
    {
      "product": "C=CCC(=C)N",
      "reaction_energy": -28.3
    },
    {
      "product": "CC1(C)CC1=N",
      "reaction_energy": -12.8
    }
  ]
}
{
  "reactant": "C=C(C)N=C=C1OCOC1C",
  "reactions_kcal_mol": [
    {
      "product": "CC1=N/C(=C2\\OCOC2C)C1",
      "reaction_energy": -11.4,
      "type": "ring closure (ring of 4)"
    },
    {
      "product": "C=C=C.C[C@@H]1OCO[C@H]1C#N",
      "reaction_energy": 7.0
    }
  ]
}